Reactions found by calculation (electronic energies, gas phase; closed-shell steps only; machine-learned potential, ±0.6 kcal/mol)

C[C@@H]1C(=O)[C@@:1](C)([NH2:2])[C@H:3]1[CH3:4]>>CC(/C([O-])=[C:1](/C)[NH3+:2])[CH:3]=[CH2:4]
broken C1–C3, C4–H5; formed N2–H5
reaction energy 44 kcal/mol; Ea = 57 kcal/mol

C[C@H]1[C@H:1](C)[C:2](=O)[C@@:3]1(C)N>>C[C@H]1[C@@:1](C)([CH:2]=O)[C@@:3]1(C)N
broken C1–H4, C2–C3; formed C1–C3, C2–H4
reaction energy 8 kcal/mol; Ea = 70 kcal/mol

C[C@@H]1[C@](C)(N)[C:3](=O)[C@H:2]1[CH3:1]>>C[C@H]([C@](C)(N)[CH:3]=O)[CH:2]=[CH2:1]
broken C1–H4, C2–C3; formed C3–H4
reaction energy 6 kcal/mol; Ea = 77 kcal/mol

C[C@@H]1[C@](C)(N)C(=[O:2])[C@H:1]1C>>C[C@@H]1[C@](C)(N)C([OH:2])=[C:1]1C
broken C1–H3; formed O2–H3
reaction energy 10 kcal/mol; Ea = 79 kcal/mol

C[C@@H]1[C:1](=O)[C@@:2](C)(N)[C@H:3]1C>>CC([CH:1]=O)/[C:3](C)=[C:2](\C)N
broken C1–C2, C3–H4; formed C1–H4
reaction energy 1 kcal/mol; Ea = 91 kcal/mol